Isomers by computed energy, kcal/mol (gas phase, electronic energies; best shapes found; from a machine-learned potential, ±0.6 kcal/mol)

| isomer | energy |
|---|---|
| CCN[C@]1(C)OC[C@H](S)[Si@H]1S | 0.0 |
| C=C(S)[Si@@H](S)[C@@](C)(O)NCC | 3.7 |
| CC[NH+]1[SiH]([S-])C1(C)OCCS | 9.2 |
| CCNC(C)OCC1[SH+][SiH]1[S-] | 10.2 |
| CC[NH2+][C@]1(C)OC[C@H](S)[Si-]1S | 25.9 |

| isomer | energy |
|---|---|
| CC(C#N)CNC=O | 0.0 |
| CC1CN=COC1=N | 12.6 |
| CC1=CNC(O)C1=N | 17.3 |
| CC1(C=N)CN=CO1 | 21.3 |
| C=C(C)C(=N)OC=N | 27.0 |
| CC(=C=N)CNC=O | 27.2 |
| C=C1CNC(O)C1=N | 27.5 |
| CC1(C=N)CN1C=O | 37.5 |
| CC(=C=N)C/N=C/O | 39.6 |